Calculated reactions, lowest barriers found (electronic energies, gas phase; products apart; closed-shell steps only; ±0.03 eV)

Start: C[C@H]1C[C@@H](P)ON1C
- C=N[C@@H](C)C[C@H](O)P: Ea = 2.48 eV   ΔE = -1.02 eV

---

Start: C#CC#CC(=C)C(N)OC
- C#CC1=C=C(C)C(OC)N1: Ea = 3.84 eV   ΔE = 1.23 eV
- C.C#CC#CC(=C)C(N)=O: Ea = 4.24 eV   ΔE = -0.87 eV  (loss of methane)